Reactions found by calculation (gas phase, electronic energies; reactants and products apart; closed-shell steps only)

C(C#[CH:2])#[CH:1].Cl/[N:3]=[CH:4]/C1OO1 → Cl[N:3]1[CH:2]=C=C=[CH:1][CH:4]1C1OO1 ([4+2] cycloaddition): formed C1-C4, C2-N3; barrier 128 ± 3 kJ/mol, ΔE 25 ± 3 kJ/mol

CC#Cc1cccc([O-:2])[cH:1]1 → CC#Cc1cccc([OH:2])[c-:1]1 ([1,3] hydrogen shift): broken C1-H3; formed O2-H3; barrier 235 ± 2 kJ/mol, ΔE 155 ± 2 kJ/mol

CC#Cc1cc[cH:1]c([O-:2])c1 → CC#Cc1cc[c-:1]c([OH:2])c1 ([1,3] hydrogen shift): broken C1-H3; formed O2-H3; barrier 235 ± 2 kJ/mol, ΔE 156 ± 2 kJ/mol

C[NH:1][CH2:2][N:3](C)C(C#N)=[C:4]=S → C/[N:3]=C(/C#N)[CH:4]=S.C[N:1]=[CH2:2] (fragmentation): broken N1-H5, C2-N3; formed C4-H5; barrier 196 ± 3 kJ/mol, ΔE 56 ± 3 kJ/mol

CN(CN[CH3:1])[C:2](C#N)=[C:3]=S → CN1CN[CH2:1][C:2]1(C#N)[CH:3]=S (rearrangement): broken C1-H4; formed C1-C2, C3-H4; barrier 223 ± 3 kJ/mol, ΔE -77 ± 3 kJ/mol

CN(C[NH:1]C)C(=C=S)[C:2]#[N:3] → CN1C[N:1](C)[C:2](=[NH:3])C1=C=S (rearrangement): broken N1-H4; formed N1-C2, N3-H4; barrier 275 ± 3 kJ/mol, ΔE -53 ± 3 kJ/mol

CNC[N:1]([CH3:2])[C:3](=C=S)C#[N:4] → CNC[N:1]=[CH2:2].S=C=[C:3]=C=[NH:4] (fragmentation): broken N1-C3, C2-H5; formed N4-H5; barrier 289 ± 3 kJ/mol, ΔE 118 ± 3 kJ/mol

C=C(C)[C:1](CN)([NH2:2])[OH:3] → C=C(C)[C:1](CN)=[O:3].[NH3:2] (loss of ammonia): broken C1-N2, O3-H4; formed N2-H4; barrier 154 ± 2 kJ/mol, ΔE 30 ± 2 kJ/mol

C=C(C)[C:1](CN)([NH2:2])[OH:3] → C=C(C)[C:1](CN)=[NH:2].[OH2:3] (loss of water): broken C1-O3, N2-H4; formed O3-H4; barrier 208 ± 2 kJ/mol, ΔE 46 ± 2 kJ/mol

CC(=[CH2:1])[C:2](N)(CN)[OH:3] → C/C([CH2:1][OH:3])=[C:2](\N)CN ([1,3] shift of a group): broken C2-O3; formed C1-O3; barrier 223 ± 2 kJ/mol, ΔE 20 ± 2 kJ/mol

C=[C:1](C)[C:2](N)(CN)[OH:3] → C=[CH:1]C.NC[C:2](N)=[O:3] (loss of propene): broken C1-C2, O3-H4; formed C1-H4; barrier 321 ± 2 kJ/mol, ΔE -3 ± 2 kJ/mol

C[C:2](C(O)(CN)[NH2:3])=[CH2:1] → C[C:2]1([CH3:1])C(O)(CN)[NH:3]1 (rearrangement): broken N3-H4; formed C1-H4, C2-N3; barrier 326 ± 2 kJ/mol, ΔE 36 ± 2 kJ/mol

C1C[C@@H]([C@@H:2]([NH2:1])[F:3])OS1 → C1CC([CH:2]=[NH:1])OS1.[FH:3] (loss of hydrogen fluoride): broken N1-H4, C2-F3; formed F3-H4; barrier 191 ± 2 kJ/mol, ΔE 74 ± 2 kJ/mol

C=[C:1]1[O:2][C:3](O)(C(=O)[SiH3])[O:4]1 → C=[C:1]=[O:4].O=C([SiH3])[C:3](O)=[O:2] (retro-[2+2] cycloaddition): broken C1-O2, C3-O4; barrier 91 ± 3 kJ/mol, ΔE -29 ± 3 kJ/mol